Loss of hydrogen chloride, calculated (electronic energies, gas phase; products apart; closed-shell steps only; from a machine-learned potential, ±2 kJ/mol)

reaction energy in kJ/mol
CCC(N)(Cl)C#CO | CCC(=N)C#CO.Cl | 49
C=C(CC(C)(C)C)OC(N)Cl | C=C(CC(C)(C)C)OC=N.Cl | 59
CC[C@@H](C)[C@H](Cl)OC | CC/C(C)=C\OC.Cl | 86
O/C=C\C1=NCOC1Cl | Cl.O/C=C\c1cocn1 | 13
CC[C@@](Cl)(Br)[C@@H]1BO1 | C/C=C(\Br)C1BO1.Cl | 63
CCC(O)/N=C/CCl | C=C=NC(O)CC.Cl | 98